Easiest reactions found, calculated (gas phase, electronic energies)

**C#C[C@]1(S)OC(=C)[C@]1(C)N**
- C#CC(=[SH+])C(C)(N)C(=C)[O-]: barrier 153 ± 9 kJ/mol; reaction energy +134 ± 9 kJ/mol
- C#CC(=S)C(C)(N)C(C)=O: barrier 156 ± 3 kJ/mol; reaction energy -91 ± 3 kJ/mol
- C#CC(=S)C(C)(N)C(=C)O: barrier 173 ± 3 kJ/mol; reaction energy -52 ± 3 kJ/mol